Calculated relative energies of isomers, eV (gas phase, no zero-point energy; best shapes found; from a machine-learned potential, ±0.018 eV)

CC(=O)/C(C#N)=C\Cl  0.00
N#C/C(=C/C=O)CCl  0.23
N#C/C(=C/Cl)C1CO1  1.12

C=C(Cl)CCF  0.00
CC/C(Cl)=C/F  0.06
C=C(CF)CCl  0.06
C/C=C(/Cl)CF  0.08
C=CC(Cl)CF  0.10
FC1(CCl)CC1  0.33
FCC1(Cl)CC1  0.35